Calculated reactions and barriers (gas phase, electronic energies; relative to separate molecules; products apart, ions in contact; closed-shell steps only; from a machine-learned potential)

F[C@H]1C[C@@]1([C:2]#[CH:1])[SiH3:3]>>F[C@H]1C[C@]12[C:2](=[CH2:1])[SiH2:3]2
broken Si3–H4; formed C1–H4, C2–Si3
barrier 244 ± 9 kJ/mol; energy change 32 ± 2 kJ/mol

C#C[C@@:1]1([SiH3:2])C[C@@H:3]1F>>C#C[C:1](C[CH2:3]F)=[SiH2:2]
broken C1–C3, Si2–H4; formed C3–H4
barrier 255 ± 9 kJ/mol; energy change 34 ± 2 kJ/mol

C#C[C@@:1]1([SiH3])[CH2:2][C@@H:3]1[F:4]>>C#C[C:1]([SiH3])([CH:3]=[CH2:2])[F:4]
broken C1–C2, C3–F4; formed C1–F4
barrier 259 ± 9 kJ/mol; energy change 2 ± 2 kJ/mol

F[C@@H]1[C@@:2]([SiH3])(C#[CH:1])[CH2:3]1>>FC1[C:2]([SiH3])=C=[CH:1][CH2:3]1
broken C2–C3; formed C1–C3
barrier 270 ± 9 kJ/mol; energy change 85 ± 9 kJ/mol

C#C[C@@]1([SiH3])[CH2:1][C@@H:2]1[F:3]>>C#CC1([SiH3])[CH:1]=[CH:2]1.[FH:3]
broken C1–H4, C2–F3; formed F3–H4
barrier 340 ± 2 kJ/mol; energy change 162 ± 2 kJ/mol

F[C@@H:4]1[C@@:2]([SiH3])(C#[CH:1])[CH2:3]1>>F/[CH:4]=[CH:3]/[C:2]([SiH3])=C=[CH2:1]
broken C2–C4, C3–H5; formed C1–H5
barrier 385 ± 2 kJ/mol; energy change -51 ± 2 kJ/mol

O=[C:2](SCBr)[Cl:3].OC[BH:1]CCCl>>O=[CH:2]SCBr.OC[B:1](CCCl)[Cl:3]
broken B1–H4, C2–Cl3; formed B1–Cl3, H4–C2
barrier 78 ± 4 kJ/mol; energy change -131 ± 4 kJ/mol

ClCCBC[OH:1].Cl[C:3](SCBr)=[O:2]>>ClCCBC[O:1][C:3](Cl)(SCBr)[OH:2]
broken O1–H4; formed O1–C3, H4–O2
barrier 178 ± 4 kJ/mol; energy change -1 ± 4 kJ/mol

C[C@@]12CCN[C@@:1]([Br:2])(SC1)S2>>CC12CC[NH+]=[C:1](SC1)S2.[Br-:2]
broken C1–Br2
barrier 179 ± 3 kJ/mol; energy change 125 ± 3 kJ/mol

C[C@]12CC[NH:1][C@:2](Br)(S1)[S:3]C2>>CC1(C[SH:3])CC[N:1]=[C:2](Br)S1
broken N1–H4, C2–S3; formed S3–H4
barrier 190 ± 3 kJ/mol; energy change 11 ± 3 kJ/mol

C[C@@]12CCN[C@@:1](Br)(SC1)[S:2]2>>CC1([S-:2])CC[NH+]=[C:1](Br)SC1
broken C1–S2
barrier 194 ± 3 kJ/mol; energy change 181 ± 3 kJ/mol

C[C@:1]12CS[C@](Br)(NC[CH2:2]1)[S:3]2>>C[C:1]1=[CH:2]CNC(Br)([SH:3])SC1
broken C1–S3, C2–H4; formed S3–H4
barrier 295 ± 3 kJ/mol; energy change 67 ± 3 kJ/mol

C[C@:1]12CS[C@](Br)([NH:3]C[CH2:2]1)[S:4]2>>C[C:1]1=[CH:2]C[NH2+:3]C(Br)([S-:4])SC1
broken C1–S4, C2–H5; formed N3–H5
barrier 337 ± 3 kJ/mol; energy change 124 ± 3 kJ/mol

CC(=O)[NH:3][CH:2]1CC[NH:1]1>>CC(=O)/[N:3]=[CH:2]/CC[NH2:1]
broken N1–C2, N3–H4; formed N1–H4
barrier 187 ± 2 kJ/mol; energy change 1 ± 2 kJ/mol

C[C:4](=O)[NH:3][CH:2]1CC[NH:1]1>>C[C:4](=O)[NH:1]CC[CH:2]=[NH:3]
broken N1–C2, N3–C4; formed N1–C4
barrier 230 ± 2 kJ/mol; energy change -53 ± 2 kJ/mol

CC(=O)N[CH:4]1[CH2:1][CH2:2][NH:3]1>>CC(=O)N[CH:4]=[NH:3].[CH2:1]=[CH2:2]
broken C1–C4, C2–N3
barrier 276 ± 9 kJ/mol; energy change 31 ± 2 kJ/mol

O=[C:2]([NH:1]C1CCN1)[CH3:3]>>C1CC([NH2:1])N1.O=[C:2]=[CH2:3]
broken N1–C2, C3–H4; formed N1–H4
barrier 331 ± 2 kJ/mol; energy change 171 ± 2 kJ/mol

O=[C:2]([NH:1]C1CCN1)[CH3:3]>>O=[C:2]=[N:1]C1CCN1.[CH4:3]
broken N1–H4, C2–C3; formed C3–H4
barrier 381 ± 2 kJ/mol; energy change 68 ± 2 kJ/mol

C/C=C(/[CH2:1]N=[O:2])[C:3](CC)=[NH:4]>>C/C=C1/[CH:1]=N[O:2][C:3]1(CC)[NH2:4]
broken C1–H5; formed O2–C3, N4–H5
barrier 115 ± 3 kJ/mol; energy change -139 ± 3 kJ/mol

C/C=C(/[CH2:1][N:2]=O)[C:3](CC)=[NH:4]>>C/C=C1/[CH:1]=[N+:2]([O-])[C:3]1(CC)[NH2:4]
broken C1–H5; formed N2–C3, N4–H5
barrier 164 ± 3 kJ/mol; energy change -36 ± 3 kJ/mol

CCC(=N)/[C:2](=[CH:1]\C)[CH2:3]N=[O:4]>>CCC(=N)[C@H:2]1[C@@H:1](C)[O:4]N=[CH:3]1
broken C3–H5; formed C1–O4, C2–H5
barrier 230 ± 3 kJ/mol; energy change -116 ± 3 kJ/mol

C/C=C(\C(=N)CC)[CH2:1]N=[O:2]>>C/C=C(C(=N)CC)/[CH:1]=N/[OH:2]
broken C1–H3; formed O2–H3
barrier 251 ± 3 kJ/mol; energy change -77 ± 3 kJ/mol

C/[CH:1]=C(/CN=O)[C:2](=N)[CH2:3][CH3:4]>>C[CH2:1]C(CN=O)=[C:2]=N.[CH2:3]=[CH2:4]
broken C2–C3, C4–H5; formed C1–H5
barrier 277 ± 3 kJ/mol; energy change 148 ± 3 kJ/mol

C/C(=C1\[NH:2][O:3]1)[OH:1]>>CC(C(=[NH:2])[OH:3])=[O:1]
broken O1–H4, N2–O3; formed O3–H4
barrier 39 ± 9 kJ/mol; energy change -351 ± 2 kJ/mol